Lowest calculated barriers found (electronic energies, gas phase; relative to separate molecules; closed-shell steps only; from a machine-learned potential)

CC[C@@]1(C)C[C@]12OC=C2Cl

| product | reaction energy (kcal/mol) | barrier (kcal/mol) | kind |
|---|---|---|---|
| CCC1(C)C/C1=C(\Cl)C=O | -20.8 ± 0.7 | 30.1 ± 0.7 | ring opening |
| C=C(CC)CC1=C(Cl)CO1 | -9.7 ± 0.7 | 46.8 ± 0.8 |  |
| C=C(CC)C1(C)OC=C1Cl | -10.8 ± 0.7 | 66.4 ± 0.7 |  |

BC(SCC(=[NH2+])CP)=[B-](C)C

| product | reaction energy (kcal/mol) | barrier (kcal/mol) | kind |
|---|---|---|---|
| BC(SCC(=N)CP)B(C)C | -10.5 ± 0.8 | 18.4 ± 0.8 | [1,5] hydrogen shift |

C[C@@H]1OC2=C(N=O)O[C@@]1(F)C2

| product | reaction energy (kcal/mol) | barrier (kcal/mol) | kind |
|---|---|---|---|
| C[C@@H]1O[C@@]23C[C@]1(F)OC2=NO3 | -30.2 ± 2.2 | 6.8 ± 2.2 | ring closure (ring of 4) |
| C=C(C#[N+][O-])OC(C)C(=O)F | -61.1 ± 2.2 | 25.6 ± 2.1 |  |
| C[C@@H]1O[C][C@@H]2/C(=N/O)O[C@]12F | -20.8 ± 2.2 | 71.5 ± 2.2 |  |

CN/C=C\ON.N[C@@H](O)[C@@H]1NO1

| product | reaction energy (kcal/mol) | barrier (kcal/mol) | kind |
|---|---|---|---|
| CNC[C@H](ON)O[C@H](N)[C@@H]1NO1 | -17.6 ± 0.8 | 46.7 ± 0.8 | addition |